Calculated reactions, lowest barriers found (gas phase, electronic energies; relative to the pair in contact; products in contact; machine-learned potential, ±0.7 kcal/mol)

FC(F)(F)C1CN1.[NH4+]

| product | reaction energy (kcal/mol) | barrier (kcal/mol) | kind |
|---|---|---|---|
| FC(F)(F)C1C[NH2+]1.N | 2.6 | 4.7 | hydrogen transfer between molecules |

C[Si](C)(C)C1CN1.O=N[O-]

| product | reaction energy (kcal/mol) | barrier (kcal/mol) | kind |
|---|---|---|---|
| C[Si](C)(C)C([NH-])CON=O | 28.8 | 37.7 |  |
| C=C[Si-](C)(C)(C)NON=O | 49.7 | 71.5 |  |

CC#[O+].CC(=O)OC1CN1

| product | reaction energy (kcal/mol) | barrier (kcal/mol) | kind |
|---|---|---|---|
| CC(=O)/[O+]=C(/C)OC1CN1 | -7.2 | 0.5 | addition |